Isomers, calculated energies in kJ/mol (gas phase, electronic energies; best shapes found)

CCN[C@@H]1[C@@H](C)O[C@H](C)P1C < CC/N=C/P(C)C(C)OCC < C=C[C@@H](NCC)P(C)[C@@H](C)O
0, 66 ± 3, 68 ± 3

---

N[SiH2][C@@]1(N)OCC[C@H]1O < N=C([SiH2]N)C(O)CCO < N=C(OCCCO)[SiH2]N < CCOC(N)(C=O)[SiH2]N
0, 23 ± 3, 26 ± 3, 41 ± 3

---

C=C(P)[C@@H]([C@H](C)O)N(C)C=O < CC(O)C1=C(P)COCN1C < C[C@@H]([O-])C1=[N+](C)COC[C@@H]1P
0, 43 ± 3, 194 ± 3

---

C=C(C)C#CC(C)=N < CC1=C=C=C(C)NC1 < CC1=C=C2CC2(C)N1
0, 181 ± 2, 226 ± 2

---

N=Cc1ncn[nH]1 < N=Cn1cncn1 < N=Cc1nnc[nH]1 < N=Cn1cnnc1 < N=CC1N=CN=N1
0, 2 ± 2, 8 ± 2, 37 ± 2, 141 ± 2

---

CC(O)(Cl)CS < CC(S)(Cl)CO < OC(CS)CCl
0, 32 ± 2, 36 ± 2

---

[SiH3]CNC1COCO1 < C=C(NC[SiH3])OCO < OCOC/C=N/C[SiH3] < COCO/C=N/C[SiH3]
0, 18 ± 2, 23 ± 2, 28 ± 2

---

C=CC(CN)[S+]1[BH2-]C1 < NCC1CC1[S+]1[BH2-]C1 < [NH3+]C[C-]1CC1[S+]1[BH2-]C1
0, 26 ± 2, 287 ± 2

---

O=C1C=CC([O-])=C(OC(F)(F)F)C1O ≈ O=C1C=C(OC(F)(F)F)C([O-])=CC1O < O=C1C=CC([O-])(O)C(OC(F)(F)F)=C1 < O=C1C=CC([O-])(O)C=C1OC(F)(F)F
0, 0, 8 ± 4, 9 ± 4

---

N#Cc1ccncn1 < N#CC1=CC=NC1=N < N#Cc1ccn[c-][nH+]1 < N#CC1C=CN=C=N1 < N=C=C1C=CN=C=N1
0, 80 ± 3, 214 ± 2, 269 ± 2, 355 ± 9